Calculated reaction path (gas phase, electronic energies; machine-learned potential, ±0.7 kcal/mol)

CCP(C)CC(C)(F)Br → Br.CCP(C)/C=C(/C)F (loss of hydrogen bromide)

Start (Å)
C 1.678 -1.623 1.200
C 1.083 -1.765 -0.197
P -0.642 -1.119 -0.295
C -0.909 -1.313 -2.103
C -0.275 0.710 -0.281
C -0.878 1.475 0.874
C -0.486 2.929 0.929
F -0.501 0.880 2.052
Br -2.837 1.358 0.779
H 1.057 -2.128 1.939
H 1.747 -0.576 1.497
H 2.678 -2.051 1.244
H 1.030 -2.820 -0.475
H 1.712 -1.269 -0.942
H -1.857 -0.852 -2.377
H -0.970 -2.374 -2.345
H -0.109 -0.863 -2.692
H -0.639 1.152 -1.208
H 0.808 0.864 -0.243
H 0.598 2.994 1.026
H -0.954 3.412 1.783
H -0.795 3.434 0.018

Saddle point (Å), 45.0 kcal/mol above the start
C 2.048 -1.318 0.949
C 1.312 -1.589 -0.358
P -0.499 -1.290 -0.213
C -0.987 -1.461 -1.971
C -0.446 0.562 -0.162
C -0.808 1.257 1.018
C -0.358 2.603 1.403
F -1.509 0.638 1.903
Br -3.051 2.197 -0.573
H 1.645 -1.925 1.758
H 1.958 -0.269 1.243
H 3.110 -1.539 0.855
H 1.426 -2.638 -0.642
H 1.726 -0.990 -1.173
H -2.015 -1.121 -2.089
H -0.940 -2.514 -2.246
H -0.343 -0.889 -2.638
H -1.417 0.930 -0.714
H 0.373 1.058 -0.681
H 0.581 2.472 1.955
H -1.093 3.079 2.042
H -0.175 3.198 0.515

Product (Å), 14.3 kcal/mol from the start
C 2.095 -1.632 0.962
C 1.330 -1.714 -0.353
P -0.447 -1.253 -0.150
C -0.946 -1.280 -1.919
C -0.231 0.544 0.030
C -0.481 1.230 1.147
C -0.329 2.686 1.389
F -0.943 0.591 2.237
Br -3.335 2.095 -1.326
H 1.638 -2.270 1.717
H 2.100 -0.612 1.347
H 3.130 -1.945 0.833
H 1.340 -2.739 -0.733
H 1.793 -1.082 -1.116
H -1.963 -0.902 -2.023
H -0.935 -2.312 -2.269
H -0.280 -0.688 -2.547
H -2.274 1.455 -0.622
H 0.162 1.121 -0.803
H 0.368 2.857 2.209
H -1.290 3.113 1.676
H 0.032 3.189 0.498

Bond lengths, start to saddle to product (Å; atoms in order): C5-H18 1.09, 1.18, 2.33; C6-Br9 1.96, 2.91, 3.87; Br9-H18 2.97, 2.07, 1.43